Lowest calculated barriers found (electronic energies, gas phase; products apart; ±0.02 eV)

**CCC(/N=C/S)OC**
* CCC(NC=S)OC, ΔE -0.47 eV, barrier 1.25 eV
* C=O.CC/C=N/CS, ΔE +0.76 eV, barrier 2.22 eV
* C=O.CC/C=N\CS, ΔE +0.91 eV, barrier 2.32 eV
* C/N=C\S.CCC=O, ΔE +0.36 eV, barrier 3.22 eV